Calculated barriers (gas phase, no zero-point energy; machine-learned potential)

CC(C)(F)C([NH2:1])=[O:2]>>CC(C)(F)C(=[NH:1])[OH:2]
broken N1–H3; formed O2–H3
activation energy 199 ± 2 kJ/mol

FCC1=[C:1]([SiH3:2])[CH:3]1[F:4]>>FCC1=[CH:3][CH:1]1[SiH2:2][F:4]
broken Si2–H5, C3–F4; formed C1–H5, Si2–F4
activation energy 176 ± 2 kJ/mol

FC[C:1]1=C([SiH3])[CH:2]1[F:3]>>FC[C:1]1([F:3])C([SiH3])=[CH:2]1
broken C2–F3; formed C1–F3
activation energy 186 ± 2 kJ/mol

FCC1=C([SiH3:1])[CH:2]1[F:3]>>FCC1=[CH:2]C1=[SiH2:1].[FH:3]
broken Si1–H4, C2–F3; formed F3–H4
activation energy 250 ± 2 kJ/mol

FCC1=[C:1]([SiH3:2])[CH:3]1F>>FCC(=[C:1]=[SiH2:2])[CH2:3]F
broken C1–C3, Si2–H4; formed C3–H4
activation energy 273 ± 9 kJ/mol

C/[CH:1]=[CH:2]/C(F)/C(=C\[OH:3])CS>>C[CH2:1][C@H:2]1[C@H](F)C(CS)=C[O:3]1
broken O3–H4; formed C1–H4, C2–O3
activation energy 222 ± 3 kJ/mol

C/[CH:1]=[CH:2]/C(F)/C(=C\[OH:3])CS>>C[C@@H:1]1[CH2:2][C@H](F)C(CS)=C[O:3]1
broken O3–H4; formed C1–O3, C2–H4
activation energy 261 ± 3 kJ/mol

C/C=[CH:1]/[CH:2](/C(=C\O)CS)[F:3]>>CC=[C:1]=[CH:2]/C(=C\O)CS.[FH:3]
broken C1–H4, C2–F3; formed F3–H4
activation energy 269 ± 3 kJ/mol

C/C=C/C(F)/[C:1](C[SH:3])=[CH:2]\O>>C/C=C/[C@H](F)[C@:1]1([CH2:2]O)C[S:3]1
broken S3–H4; formed C1–S3, C2–H4
activation energy 277 ± 3 kJ/mol

O/C=C(/CS)[CH:2](/C=C/[CH3:1])[F:3]>>O/C=C(CS)\[CH:2]=C/C=[CH2:1].[FH:3]
broken C1–H4, C2–F3; formed F3–H4
activation energy 335 ± 4 kJ/mol